[R]C=CCCl with silane (addition): calculated barriers for 7 substituents R (gas phase, electronic energies; relative to separate molecules; closed-shell steps only; lowest routes found; from a machine-learned potential)

R = acetamido: CC(=O)N/C=C/CCl.[SiH4] → CC(=O)NCC([SiH3])CCl

barrier, kcal/mol
CC(C)/C=C/CCl.[SiH4] → CC(C)CC([SiH3])CCl: 54.5 ± 0.6
C=CCCl.[SiH4] → CC([SiH3])CCl: 52.2 ± 0.4
COC(=O)/C=C/CCl.[SiH4] → COC(=O)CC([SiH3])CCl: 55.0 ± 0.7
FC(F)(F)/C=C/CCl.[SiH4] → FC(F)(F)CC([SiH3])CCl: 50.6 ± 2.1
CC(=O)N/C=C/CCl.[SiH4] → CC(=O)NCC([SiH3])CCl: 56.3 ± 0.7
FC/C=C/CCl.[SiH4] → FCCC([SiH3])CCl: 52.6 ± 0.5
CC(C)(C)/C=C/CCl.[SiH4] → CC(C)(C)CC([SiH3])CCl: 56.8 ± 0.7